Computed reactions, easiest found (electronic energies, gas phase; reactants and products apart; closed-shell steps only; from a machine-learned potential)

**N=C=CC1=CC(=S)S1**

| product | barrier (kcal/mol) | reaction energy (kcal/mol) |
|---|---|---|
| N=C=CC(=S)C=C=S | 7.8 ± 0.6 | +1.2 ± 0.6 |
| N#C/C=C1\CC(=S)S1 | 37.0 ± 0.6 | -26.7 ± 0.6 |
| N#CC=C=CC(=S)S | 46.7 ± 0.6 | -7.0 ± 0.6 |

**O=NCC1CC1.[C-]#[N+]CC(=O)F**

| product | barrier (kcal/mol) | reaction energy (kcal/mol) |
|---|---|---|
| [O-]/C(F)=C\[N+]#CN(O)CC1CC1 | 38.5 ± 0.8 | -13.9 ± 0.8 |
| [C-]#[N+]C[C@]1(F)C[C@@H](CN=O)CO1 | 65.4 ± 0.8 | -27.7 ± 0.8 |

**C[C-]1[S+]2NC12C=O**

| product | barrier (kcal/mol) | reaction energy (kcal/mol) |
|---|---|---|
| CC(=S)C(=N)C=O | 26.0 ± 2.1 | -12.0 ± 0.6 |
| C=C1SN/C1=C/O | 38.4 ± 0.5 | +16.7 ± 0.5 |
| CC(=S)C1=CON1 | 51.7 ± 0.7 | +40.5 ± 0.5 |
| CC(=S)C(N)=C=O | 56.7 ± 0.8 | -13.7 ± 0.5 |

**CNOC(C)(CCl)/N=N\O**

| product | barrier (kcal/mol) | reaction energy (kcal/mol) |
|---|---|---|
| C/C(CCl)=N/N=O.CNO | 36.1 ± 0.7 | +24.3 ± 0.7 |
| C/C(CCl)=N\N=O.CNO | 36.9 ± 0.8 | +22.5 ± 0.7 |
| C/C(CCl)=N/NO.CN=O | 51.1 ± 0.7 | +32.1 ± 0.7 |

**CC1=CO[C@H](S)N[C@@H]1O**

| product | barrier (kcal/mol) | reaction energy (kcal/mol) |
|---|---|---|
| CC1=COC=NC1O.S | 30.7 ± 0.6 | +8.9 ± 0.6 |
| C[C@@H](C=O)[C@@H](O)NC=S | 32.6 ± 0.7 | -12.0 ± 0.7 |
| C/C(C=O)=C\O.N=CS | 34.1 ± 0.6 | +15.4 ± 0.7 |
| CC1=CO[C@H]([S-])[NH2+][C@@H]1O | 34.6 ± 0.6 | +17.0 ± 0.6 |
| C/C(=C/O)C(O)NC=S | 37.0 ± 0.6 | -4.4 ± 0.7 |
| C[C@@H](C=O)[C@@H](O)/N=C/S | 51.2 ± 0.6 | +1.6 ± 0.6 |
| CC1=COC(S)N=C1.O | 55.8 ± 0.6 | +8.7 ± 0.6 |

**C[C@H](C/C=C\[C@]1(C)CP1)NO**

| product | barrier (kcal/mol) | reaction energy (kcal/mol) |
|---|---|---|
| C[C@H](C/C=C\[C@]1(C)CP1)[NH2+][O-] | 46.3 ± 0.8 | +15.2 ± 0.8 |
| C=[PH]=C(C)/C=C\CC(C)NO | 60.0 ± 2.1 | +34.8 ± 0.8 |
| CC(=N)C/C=C\C1(C)CP1.O | 62.0 ± 0.8 | -29.8 ± 0.8 |